Easiest reactions found, calculated (gas phase, no zero-point energy; products apart; closed-shell steps only)

reaction, barrier, reaction energy (kcal/mol)
CN(/C=C\Oc1ccccc1)CS>>C/[N+](=C/COc1ccccc1)C[S-]  29.7 ± 0.9  20.3 ± 0.9
CCN(C)/C=C/SC>>C/N=C/CSC.C=C  59.1 ± 0.6  19.0 ± 0.6
CCN(C)/C=C/SC>>[CH2-]/[S+]=C/CN(C)CC  85.7 ± 2.1  40.6 ± 0.6
C#CC/C=C/N(C)CC(=C)C>>C#CCC(/C=N\C)CC(=C)C  41.1 ± 0.8  -4.6 ± 0.8
C#CC/C=C/N(C)CC(=C)C>>C=C(C)CN(C)C1C=CC=C1  65.7 ± 0.8  -25.3 ± 0.8